Loss of ethanol: 4 computed examples (gas phase, no zero-point energy; products apart; closed-shell steps only; machine-learned potential)

(barrier, reaction energy; kJ/mol)
C=C=C(CNO)CNOCC → C=C=C(C=N)CNO.CCO: 255 ± 3, -102 ± 3
CCN(C)/C=C(\CO)OC → C=C(/C=N/C)OC.CCO: 455 ± 9, +54 ± 3
CCOC(N)SNCN → CCO.N=CSNCN: 236 ± 3, +51 ± 3
CCOC(S)(OC)C(=O)N=O → CCO.COC(=S)C(=O)N=O: 153 ± 9, +34 ± 9